Loss of carbon monoxide: 5 computed examples (gas phase, electronic energies; reactants and products apart; closed-shell steps only; ±0.6 kcal/mol)

barrier, reaction energy in kcal/mol
C[C@@H]1C[C@@H](C)C(=O)OC(=O)S1>>C[C@@H]1C[C@@H](C)C(=O)OS1.[C-]#[O+]  76.1  +24.8
CCN(C=O)CCN>>CCNCCN.[C-]#[O+]  86.2  +16.6
CC(O)(Cl)CS.O=C=C(O)F>>CC(O)(Cl)CS.O=CF.[C-]#[O+]  27.2  -41.9
CC(=O)C(=C=O)C(C)S>>CC(=O)[C@@H]1S[C@H]1C.[C-]#[O+]  53.5  +2.0
CC(=O)C(=C=O)C(C)S>>CC(=O)[C@@H]1S[C@@H]1C.[C-]#[O+]  56.8  +4.6